Calculated start, saddle point and product (gas phase, no zero-point energy; from a machine-learned potential, ±6 kJ/mol)

COC1CN1c1ccccc1 → CO[C@H]1C[C@H]2C=CC=CC2=N1 ([1,3] shift of a group)

Start (Å)
C -1.4 1.1 -1.5
N -0.9 0.8 -0.1
C -1.7 -0.1 -0.9
C 0.5 0.5 0.0
C 1.3 -0.0 -1.0
C 2.6 -0.3 -0.7
C 3.2 -0.1 0.5
C 2.4 0.5 1.5
C 1.1 0.8 1.3
O -3.0 -0.3 -0.4
C -3.0 -1.1 0.8
H -2.1 1.9 -1.5
H -0.7 1.1 -2.3
H -1.2 -1.0 -1.2
H 0.9 -0.3 -2.0
H 3.2 -0.8 -1.5
H 4.2 -0.3 0.7
H 2.8 0.7 2.5
H 0.4 1.2 2.0
H -2.5 -2.1 0.6
H -4.0 -1.3 1.1
H -2.4 -0.6 1.6

Saddle point (Å), 201 kJ/mol above the start
C -0.9 0.8 -1.7
N -0.8 0.2 0.6
C -1.5 -0.1 -0.6
C 0.5 0.1 0.5
C 1.2 -0.4 -0.6
C 2.6 -0.3 -0.8
C 3.3 0.3 0.2
C 2.7 0.7 1.4
C 1.3 0.6 1.6
O -2.9 0.2 -0.5
C -3.5 -0.7 0.4
H -1.5 0.8 -2.6
H -0.5 1.7 -1.4
H -1.4 -1.2 -0.8
H 0.6 -1.0 -1.4
H 3.1 -0.7 -1.7
H 4.4 0.4 0.1
H 3.3 1.2 2.2
H 0.8 1.0 2.5
H -3.4 -1.7 0.1
H -4.6 -0.4 0.4
H -3.1 -0.6 1.4

Product (Å), -43 kJ/mol from the start
C -0.3 -0.2 -1.4
N -0.8 -0.2 0.9
C -1.4 -0.5 -0.4
C 0.4 -0.1 0.8
C 1.0 -0.4 -0.6
C 2.2 0.3 -0.9
C 3.0 0.9 0.1
C 2.5 0.8 1.5
C 1.3 0.3 1.8
O -2.5 0.2 -0.7
C -3.6 -0.1 0.0
H -0.3 -0.8 -2.3
H -0.4 0.9 -1.7
H -1.6 -1.6 -0.5
H 1.2 -1.5 -0.6
H 2.6 0.4 -1.9
H 3.9 1.4 -0.1
H 3.2 1.2 2.2
H 1.0 0.3 2.9
H -3.9 -1.2 -0.1
H -4.5 0.5 -0.3
H -3.4 0.0 1.1

Bond lengths, start to saddle to product (Å; atoms in order): C1-N2 1.48, 2.39, 2.40; C1-C5 2.98, 2.65, 1.53